Calculated relative energies of isomers, kJ/mol (gas phase, electronic energies; best shapes found; ±2 kJ/mol)

isomer,energy
C=C/C=C1/CN=C1C,0
C=C=CC(=C)C(C)=N,21
C=C/C=C1/CNC1=C,27
C=C=CC1=C(C)NC1,84
C=C/C=C1\[CH-][NH+]=C1C,185

isomer,energy
C=C/N=C(/CNC=S)OC,0
C=C/N=C(\CNC=S)OC,10
C=CN1C=[NH+]CC1([S-])OC,77
C=CN1[C@H]2NC[C@]1(OC)S2,105